Computed reactions and their energies (electronic energies, gas phase; reactants and products apart; closed-shell steps only; machine-learned potential)

Reactions of O=c1cc(CF)cc[nH]1
  Oc1cc(CF)ccn1   reaction energy -0.02 ± 0.03 eV
  N=C/C=C(\C=C=O)CF   reaction energy 1.93 ± 0.03 eV
  O=C1CC(CF)=CC=N1   reaction energy 0.99 ± 0.03 eV
  N/C=C\C(C=C=O)=C/F   reaction energy 2.10 ± 0.03 eV
  O=C1N=C[C@H]2[C@H](CF)[C@@H]12   reaction energy 1.44 ± 0.03 eV
Reactions of O=c1ccoc([SiH3])c1
  OC1=C=C([SiH3])OC=C1   reaction energy 1.99 ± 0.02 eV
  O=C1C=CO[SiH2]C=C1   reaction energy -0.99 ± 0.02 eV
  C#C.O=C=CC(=O)[SiH3]   reaction energy 2.68 ± 0.02 eV
Reactions of CC(=S)C1=C(N)C(F)CCC1
  C/C(S)=C1\CCCC(F)C1=N   reaction energy 0.42 ± 0.03 eV
  C/C(S)=C1\CCCC(F)=C1N   reaction energy 0.55 ± 0.03 eV
  C=C(C(C)=S)/C(N)=C(/F)CC   reaction energy 1.27 ± 0.03 eV
Reactions of CCC1(OC)CCS1
  C=C(CC)OC.C=S   reaction energy 1.25 ± 0.02 eV
  C/C=C(\CCS)OC   reaction energy 0.09 ± 0.02 eV
  CC/C(=C/CS)OC   reaction energy 0.22 ± 0.02 eV
  C=C.CCC(=S)OC   reaction energy 0.61 ± 0.02 eV
  C/C=C(/CCS)OC   reaction energy 0.25 ± 0.02 eV
  CCC1=CCS1.CO   reaction energy 0.90 ± 0.02 eV
  CCC(=O)CCSC   reaction energy -0.76 ± 0.02 eV
  CO[C@H]1CCS[C@H]1C   reaction energy -0.48 ± 0.02 eV
Reactions of C=C1C(O)CCC1(C)C
  CC1(C)CC[C@H]2O[C@]21C   reaction energy 0.16 ± 0.02 eV
  CC1C(=O)CCC1(C)C   reaction energy -0.75 ± 0.02 eV
  C=C1C=CCC1(C)C.O   reaction energy 0.33 ± 0.02 eV
  C=CC(C)(C)CCC=O   reaction energy 0.38 ± 0.02 eV
  C=C(C=O)C(C)(C)CC   reaction energy 0.22 ± 0.02 eV
Reactions of C/N=C/OCPC(C)O
  C/C=P\CO/C=N/C.O   reaction energy 0.52 ± 0.03 eV
  C=CPCO/C=N/C.O   reaction energy 0.59 ± 0.03 eV
  CC(O)PCO.[C-]#[N+]C   reaction energy 1.11 ± 0.03 eV
Reactions of C/N=C/CC=O.C/N=C/N(C)O
  C=N[C@H]([C@H](CC=O)NC)N(C)O   reaction energy -0.22 ± 0.04 eV
Reactions of C=C(N)C1(CC)CN1N
  CC/C(CN=N)=C(/C)N   reaction energy -0.65 ± 0.03 eV
  CCC(/C=N\N)=C(/C)N   reaction energy -0.99 ± 0.03 eV
  CCC1(C(C)=N)CN1N   reaction energy -0.11 ± 0.03 eV
Reactions of CN/C(N)=C(\SC)SN
  CNC(=N)C(=S)SC.N   reaction energy -0.14 ± 0.03 eV
  CNC(=N)C(SC)SN   reaction energy -0.12 ± 0.03 eV
  C[NH2+]/C([NH-])=C(\SC)SN   reaction energy 1.32 ± 0.03 eV
  C.C/N=C(\N)C(=S)SN   reaction energy 0.06 ± 0.03 eV
Reactions of N=C=NSC(N)=O
  Nc1nsc(=O)[nH]1   reaction energy -1.15 ± 0.02 eV
  N=C=NSC(=N)O   reaction energy 0.62 ± 0.02 eV
  N#CNSC(N)=O   reaction energy -0.06 ± 0.02 eV
Reactions of C=C(N)N1OO1.O=C1PC=C1O
  N=C(CC1(O)CPC1=O)N1OO1   reaction energy -1.00 ± 0.04 eV
  NC1=NOO[C@]2(O)C(=O)P[C@@H]2C1   reaction energy -3.33 ± 0.04 eV
  N=C(COC1PC=C1O)N1OO1   reaction energy -0.05 ± 0.04 eV
Reactions of C\N=C/C=C/C(C)=N/SC
  C=N/C=C\C/C(C)=N/SC   reaction energy 0.12 ± 0.03 eV
  C=C(/C=C/C=N\C)/N=[SH]/C   reaction energy 1.92 ± 0.03 eV